Isomers, calculated energies in kJ/mol (electronic energies, gas phase; best shapes found; machine-learned potential)

isomer,energy
CN(C)C(F)=C=C=S,0
CN(C)C#CC(F)=S,48 ± 3
CN=C=C=C(F)SC,56 ± 3
C=[N+](C)/[C-]=C/C(F)=S,150 ± 3
CN1CC1=C=C(F)S,164 ± 3
CN(C)C1=C=C(F)S1,177 ± 3
CN(C)C1=C2SC21F,220 ± 3

isomer,energy
CCC(Br)CC,0
CCCC(C)Br,1 ± 2
CCC(C)CBr,8 ± 2

isomer,energy
[C-]#[N+]C1CC(=O)OC1=S,0
O=C1CC(=C=S)N=CO1,1 ± 3
[C-]#[N+]C(=C=S)CC(=O)O,69 ± 3

isomer,energy
C=C1OC(Br)C(C)=C1C,0
C[C@]12CC(=O)[C@@]1(C)[C@H]2Br,72 ± 9
C[C@H]1C2=[O+][C-](Br)[C@@]1(C)C2,413 ± 9
CC1=C2C[C@]1(C)[C@H](Br)O2,430 ± 9

isomer,energy
CC1=CC(F)N(C)C1,0
CC1=C(F)CN(C)C1,40 ± 2
C=C(C)C1(F)CN1C,120 ± 2

isomer,energy
C=NC(=O)C(N)OCO,0
CNNC1OCOC1=O,33 ± 3
CN1NC(OCO)C1=O,84 ± 3
CN1N[C@H]2OCO[C@]21O,107 ± 3